Easiest reactions found, calculated (gas phase, electronic energies; products in contact; closed-shell steps only; machine-learned potential)

From [OH2+]/N=C(\CF)CBr

| product | reaction energy (kcal/mol) | barrier (kcal/mol) |
|---|---|---|
| FCC#[N+]CBr.O | -35.6 ± 0.5 | 15.7 ± 0.5 |
| C=C(CBr)N=[OH+].F | 16.7 ± 0.5 | 22.9 ± 0.5 |
| FCC1=[NH+]C1Br.O | -21.5 ± 0.5 | 30.6 ± 0.5 |
| O/[NH+]=C(\CF)CBr | -20.6 ± 0.5 | 38.2 ± 0.5 |

From [OH2+]/N=C/Cc1ccc(F)cc1

| product | reaction energy (kcal/mol) | barrier (kcal/mol) |
|---|---|---|
| O/[NH+]=C/Cc1ccc(F)cc1 | -26.7 ± 0.8 | 34.5 ± 0.8 |

From NC/C(=N/[OH2+])C(F)(F)F

| product | reaction energy (kcal/mol) | barrier (kcal/mol) |
|---|---|---|
| F.NCC(N=[OH+])=C(F)F | 9.7 ± 0.7 | 18.3 ± 0.6 |

From NC(=O)C/C(=N/[OH2+])C(F)F

| product | reaction energy (kcal/mol) | barrier (kcal/mol) |
|---|---|---|
| [NH2+]=C(O)C/C(=N/O)C(F)F | -34.5 ± 0.7 | 11.3 ± 0.7 |
| F.[NH2+]=C1C/C(=N/O)C(F)O1 | -29.7 ± 0.7 | 11.7 ± 0.7 |
| O.O=C1CC(C(F)F)=N[NH2+]1 | -27.1 ± 0.7 | 18.2 ± 0.7 |

From [OH2+]/N=C(\S)CS

| product | reaction energy (kcal/mol) | barrier (kcal/mol) |
|---|---|---|
| O.SC12C[SH]1#[N+]2 | -17.4 ± 0.4 | 6.2 ± 0.4 |
| O.SCN=C=[SH+] | -42.4 ± 0.4 | 6.6 ± 0.4 |
| O/N=C(\[SH2+])CS | -3.0 ± 0.4 | 8.0 ± 0.4 |
| O/[NH+]=C(\S)CS | -28.6 ± 0.4 | 30.2 ± 0.4 |

From N#CCC/C=N\[OH2+]

| product | reaction energy (kcal/mol) | barrier (kcal/mol) |
|---|---|---|
| [NH+]#CCC/C=N\O | -5.7 ± 0.5 | 5.4 ± 0.5 |
| N#CCCC#[NH+].O | -38.7 ± 0.5 | 19.5 ± 0.5 |
| N#CCC/C=[NH+]\O | -17.6 ± 0.5 | 38.0 ± 0.5 |
| N#CCCCN=[OH+] | 26.9 ± 0.5 | 68.1 ± 0.5 |

From CS/C(CF)=N\[OH2+]

| product | reaction energy (kcal/mol) | barrier (kcal/mol) |
|---|---|---|
| C[SH+]/C(CF)=N\O | -10.1 ± 0.5 | 7.1 ± 0.5 |
| C[S+]=C=NCF.O | -46.6 ± 0.5 | 9.3 ± 0.5 |
| C[S+]1N=C1CF.O | -18.4 ± 0.5 | 24.4 ± 2.1 |
| CS/C(CF)=[NH+]\O | -29.5 ± 0.5 | 30.7 ± 0.5 |

From [OH2+]/N=C/CCl

| product | reaction energy (kcal/mol) | barrier (kcal/mol) |
|---|---|---|
| C#[N+]CCl.O | -44.4 ± 0.3 | 12.8 ± 0.3 |

From [OH2+]/N=C\Cc1cccs1

| product | reaction energy (kcal/mol) | barrier (kcal/mol) |
|---|---|---|
| O/N=C\CC1=[S+]C=CC1 | -8.6 ± 0.6 | 5.8 ± 0.6 |
| O/N=C\Cc1ccc[sH+]1 | 3.5 ± 0.6 | 6.9 ± 0.6 |
| C#N.C=C1C=CC=[S+]1.O | -35.8 ± 0.6 | 10.9 ± 0.6 |
| O.[NH+]#CCc1cccs1 | -56.5 ± 0.6 | 14.8 ± 0.6 |
| O/[NH+]=C\Cc1cccs1 | -21.9 ± 0.6 | 37.8 ± 0.7 |

From N#CCC/C(C=O)=N\[OH2+]

| product | reaction energy (kcal/mol) | barrier (kcal/mol) |
|---|---|---|
| N#CCC/C(C=O)=[NH+]\O | -14.5 ± 0.6 | 39.4 ± 0.7 |
| N#CCCC(=N)C#[O+].O | -24.6 ± 0.6 | 45.6 ± 0.7 |

From COc1ccc(C/C(=N\[OH2+])C(F)(F)F)cc1

| product | reaction energy (kcal/mol) | barrier (kcal/mol) |
|---|---|---|
| C[O+]=C1C=CC(C2N=C2C(F)(F)F)C=C1.O | -9.1 ± 1.1 | 68.5 ± 1.2 |

From COC/C(=N/[OH2+])C(F)(F)F

| product | reaction energy (kcal/mol) | barrier (kcal/mol) |
|---|---|---|
| C[O+]1CC(C(F)(F)F)=N1.O | 5.5 ± 0.7 | 12.0 ± 0.7 |
| COCC(N=[OH+])=C(F)F.F | 5.0 ± 0.7 | 17.5 ± 0.7 |
| COC/C(=[NH+]/O)C(F)(F)F | -29.5 ± 0.7 | 36.9 ± 0.7 |